Easiest reactions found, calculated (gas phase, no zero-point energy; products apart; closed-shell steps only; from a machine-learned potential)

From C[C@H]1C=N[C@@H]1N=C=S

| product | barrier (kcal/mol) | reaction energy (kcal/mol) |
|---|---|---|
| C/C=C/N=C/N=C=S | 28 ± 1 | -10 ± 1 |
| C[C@@H]1C=N[C@H]1SC#N | 34 ± 1 | 4 ± 1 |
| C/C=C\N=C/N=C=S | 44 ± 1 | -11 ± 1 |
| CC1=CN=C1.N#CS | 69 ± 1 | 63 ± 1 |
| [C-]#[N+]C(CC)N=C=S | 75 ± 1 | -4 ± 1 |
| CC1=CN2C(=S)NC12 | 84 ± 1 | 19 ± 1 |


From [SiH3][C@H]1CCC[C@H]1P

| product | barrier (kcal/mol) | reaction energy (kcal/mol) |
|---|---|---|
| P.[SiH3]C1C=CCC1 | 68 ± 1 | 21 ± 1 |
| [SiH3]CCCCC=P | 82 ± 1 | 13 ± 1 |
| CCCC([SiH3])C=P | 84 ± 2 | 11 ± 1 |
| PC1CCCC[SiH2]1 | 105 ± 2 | -14 ± 1 |
| [SiH3]C1CCCCP1 | 111 ± 2 | -12 ± 1 |


From O=C1N=C=NOCC1F

| product | barrier (kcal/mol) | reaction energy (kcal/mol) |
|---|---|---|
| N#CNOCC(F)=C=O | 49 ± 1 | 8 ± 1 |
| O=CC(F)C(=O)N1C=N1 | 53 ± 1 | -2 ± 1 |
| N#CN1C(=O)C1(F)CO | 65 ± 1 | -30 ± 1 |


From C[C@]1(F)C[C@H](F)C1=O

| product | barrier (kcal/mol) | reaction energy (kcal/mol) |
|---|---|---|
| C=C(C)F.O=C=CF | 50 ± 1 | 36 ± 1 |
| C=CF.CC(F)=C=O | 54 ± 1 | 38 ± 1 |
| C=C1CC(F)C1=O.F | 60 ± 1 | 14 ± 1 |
| CC1=CC(F)C1=O.F | 63 ± 1 | 9 ± 1 |
| CC1(F)C=CC1=O.F | 65 ± 1 | 9 ± 1 |
| C=C(F)C(=O)C(C)F | 68 ± 2 | -4 ± 1 |
| C[C@]1(F)[C@H]2[C@H](F)[C@]21O | 92 ± 1 | 30 ± 1 |


From C=C(S)N(C)SC

| product | barrier (kcal/mol) | reaction energy (kcal/mol) |
|---|---|---|
| C=C([S-])[NH+](C)SC | 30 ± 1 | 19 ± 1 |
| C/N=C(/C)S.C=S | 37 ± 1 | 8 ± 1 |
| C/N=C(\C)S.C=S | 40 ± 1 | 11 ± 1 |
| CSN(C)C(C)=S | 43 ± 1 | -17 ± 1 |
| [CH2-]/[N+](SC)=C(\C)S | 52 ± 1 | 31 ± 1 |
| CC/C(S)=[N+](/C)[S-] | 57 ± 1 | -5 ± 1 |


From CCCC(C)(C)/C=C(\C)N

| product | barrier (kcal/mol) | reaction energy (kcal/mol) |
|---|---|---|
| C=C(N)C=C(C)C.CCC | 76 ± 1 | 17 ± 1 |
| CC1(C)CCCC(C)(N)C1 | 94 ± 2 | -19 ± 1 |
| C/C(N)=C\C(C)(C)C.C=C | 95 ± 2 | 25 ± 1 |
| C.CCCC(C)=C=C(C)N | 125 ± 1 | 28 ± 1 |
| CC(C)=C=C(C)N.CCC | 126 ± 1 | 30 ± 1 |


From CC(N)(N=O)/N=C/[SiH2]S

| product | barrier (kcal/mol) | reaction energy (kcal/mol) |
|---|---|---|
| C/C(N)=N\O.N#C[SiH2]S | 22 ± 1 | -26 ± 1 |
| C/C(N)=N/O.N#C[SiH2]S | 40 ± 1 | -30 ± 1 |
| C=C(N)/N=C/[SiH2]S.N=O | 46 ± 1 | 27 ± 2 |


From CB(C)C(C)N(C)O

| product | barrier (kcal/mol) | reaction energy (kcal/mol) |
|---|---|---|
| C/C=N/C.CB(C)O | 17 ± 1 | -59 ± 1 |
| C=NC(C)B(C)C.O | 59 ± 1 | -21 ± 1 |
| C/N=C(/C)B(C)C.O | 60 ± 1 | -24 ± 1 |